Calculated barriers for different R in [R]C1CO1 with nitrone (gas phase, no zero-point energy; relative to separate molecules; lowest routes found; ±0.7 kcal/mol)

R = chloromethyl: C=[N+](C)[O-].ClCC1CO1 → CN1COC(CCl)CO1

barrier, reaction energy (kcal/mol)
R = methylsulfonyl, 39, -39
R = amino, 44, -40
R = cyanomethyl, 45, -39
R = chloromethyl, 46, -38
R = ethynyl, 47, -39
R = methyl, 47, -40
R = 4-pyridyl, 48, -39
R = H, 49, -40
R = isopropyl, 49, -38